Computed reactions, easiest found (gas phase, electronic energies; products apart; closed-shell steps only; ±3 kJ/mol)

**NCN(N)/C(=C/O)CO**

| product | reaction energy (kJ/mol) | barrier (kJ/mol) | kind |
|---|---|---|---|
| C=N.NN=C(CO)CO | 50 | 209 |  |
| C=N.NN/C(=C/O)CO | 95 | 268 |  |
| C=O.NCN(N)/C=C/O | 92 | 401 | loss of formaldehyde |

**C=C1NCNC1(O)NN**

| product | reaction energy (kJ/mol) | barrier (kJ/mol) | kind |
|---|---|---|---|
| CC1=[NH+]CNC1([O-])NN | 87 | 168 | [1,4] hydrogen shift |
| C=C(NCN)C(=O)NN | -54 | 169 |  |
| C=C1NCN=C1NN.O | -1 | 233 | loss of water |
| C=C(NCN)/C(O)=N\N | 11 | 237 |  |
| C[C@]12NCN[C@@]1(O)NN2 | 25 | 249 |  |
| C=NC(O)(NN)C(=C)N | 36 | 283 |  |